CC(=O)/C=C/C=O with 10 partners: lowest computed barriers found (electronic energies, gas phase; relative to separate molecules; ±0.6 kcal/mol)

- methylamine → CNC(/C=C\O)C(C)=O (barrier 13.1 kcal/mol, reaction energy -15.5 kcal/mol)
- pyrrole → CC(=O)[C@@H]1[C@@H](C=O)[C@H]2C=C[C@@H]1N2 (barrier 14.4 kcal/mol, reaction energy -2.9 kcal/mol)
- formonitrile oxide → CC(=O)/C=C/C1OC=NO1 (barrier 15.1 kcal/mol, reaction energy -32.9 kcal/mol)
- 1,3-butadiene → CC(=O)[C@@H]1CC=CC[C@H]1C=O (barrier 15.8 kcal/mol, reaction energy -42.4 kcal/mol)
- methyl vinyl ether → CO[C@@H]1C[C@H](C(C)=O)C=CO1 (barrier 18.2 kcal/mol, reaction energy -29.6 kcal/mol)
- hydrogen fluoride → C/C(O)=C/C(F)C=O (barrier 25.2 kcal/mol, reaction energy -0.8 kcal/mol)
- silane → CC(=O)C/C=C\O[SiH3] (barrier 28.8 kcal/mol, reaction energy -41.3 kcal/mol)
- hydrogen cyanide → CC(=O)C1C=COC=N1 (barrier 28.9 kcal/mol, reaction energy -14.9 kcal/mol)
- phosphine → C/C(O)=C/C(P)C=O (barrier 33.3 kcal/mol, reaction energy -13.9 kcal/mol)
- methanethiol → CSC(O)/C=C/C(C)=O (barrier 34.9 kcal/mol, reaction energy -14.1 kcal/mol)